Calculated reaction path (gas phase, no zero-point energy; from a machine-learned potential, ±2 kJ/mol)

CC1CCN=C1C[SiH3] → CC1CCN/C1=C\[SiH3] ([1,3] hydrogen shift)

21
reactant, positions in Å
C -1.7 -0.5 -0.7
C -0.5 0.3 -0.6
C -0.7 1.8 -0.6
C 0.4 2.3 0.4
N 0.7 1.2 1.2
C 0.3 0.1 0.7
C 0.5 -1.2 1.3
Si 1.8 -2.2 0.3
H -2.3 -0.2 -1.7
H -1.5 -1.6 -0.8
H -2.4 -0.3 0.1
H 0.2 0.1 -1.4
H -1.7 2.0 -0.1
H -0.7 2.3 -1.6
H 0.1 3.2 1.0
H 1.3 2.6 -0.2
H -0.4 -1.8 1.3
H 0.9 -1.1 2.3
H 1.3 -2.4 -1.1
H 3.1 -1.5 0.3
H 1.9 -3.6 0.9

21
transition state, 259 kJ/mol above the reactant
C -2.2 -0.3 -0.8
C -0.8 0.3 -0.7
C -0.7 1.8 -0.5
C 0.6 2.0 0.4
N 0.6 0.7 1.1
C 0.0 -0.2 0.5
C 0.4 -1.5 1.0
Si 2.1 -2.1 0.5
H -2.7 0.2 -1.6
H -2.2 -1.3 -0.9
H -2.7 -0.0 0.1
H -0.2 -0.0 -1.6
H -1.5 2.2 0.0
H -0.6 2.4 -1.4
H 0.5 2.9 1.1
H 1.5 2.1 -0.2
H -0.3 -2.2 1.2
H 1.0 -0.3 1.8
H 2.0 -2.8 -0.8
H 3.0 -1.0 0.4
H 2.6 -3.1 1.5

21
product, 15 kJ/mol relative to the reactant
C -2.2 -0.3 -0.6
C -0.9 0.3 -0.8
C -0.8 1.8 -0.4
C 0.6 2.0 0.0
N 1.0 0.8 0.6
C 0.3 -0.3 0.1
C 0.5 -1.6 0.2
Si 1.9 -2.3 1.1
H -3.0 0.2 -1.1
H -2.2 -1.4 -0.9
H -2.5 -0.3 0.5
H -0.6 0.2 -1.8
H -1.5 2.0 0.5
H -1.2 2.5 -1.2
H 0.8 2.9 0.7
H 1.2 2.2 -0.9
H -0.2 -2.3 -0.3
H 1.9 0.6 0.9
H 2.6 -3.4 0.4
H 3.0 -1.3 1.4
H 1.6 -2.9 2.4

Bond lengths, start to saddle to product (Å; atoms in order): C7–H18 1.09, 1.59, 2.70; N5–H18 2.53, 1.29, 1.01


CC(N)(C#N)C(=N)F → CC(N)(C#N)C#N.F (loss of hydrogen fluoride)

14
reactant, positions in Å
C -1.5 0.0 -0.1
C -0.0 0.4 0.1
N 0.2 0.6 1.5
C 0.3 1.6 -0.7
N 0.5 2.6 -1.3
C 0.8 -0.8 -0.5
N 1.6 -1.5 0.2
F 0.6 -0.9 -1.8
H -1.7 -0.9 0.5
H -1.7 -0.2 -1.2
H -2.1 0.8 0.3
H 1.2 0.9 1.6
H 0.1 -0.2 2.0
H 2.0 -2.2 -0.4

14
transition state, 229 kJ/mol above the reactant
C -1.4 -0.1 -0.1
C 0.0 0.4 0.2
N 0.1 0.8 1.6
C 0.4 1.5 -0.7
N 0.6 2.5 -1.3
C 1.0 -0.7 -0.1
N 1.8 -1.6 0.1
F 0.7 -1.2 -1.9
H -1.7 -0.9 0.5
H -1.5 -0.3 -1.2
H -2.1 0.8 0.1
H 1.1 1.0 1.8
H -0.1 -0.0 2.2
H 1.5 -1.8 -1.1

14
product, 2 kJ/mol relative to the reactant
C -1.6 0.6 -0.1
C -0.1 0.7 0.3
N 0.0 0.7 1.7
C 0.4 1.9 -0.3
N 0.8 2.9 -0.7
C 0.6 -0.5 -0.4
N 1.1 -1.4 -0.8
F 2.2 -3.8 -1.7
H -2.0 -0.4 0.3
H -1.7 0.5 -1.2
H -2.1 1.4 0.3
H 1.0 0.8 2.0
H -0.3 -0.2 2.1
H 1.9 -3.0 -1.5

Changing bonds at start, saddle and product (Å; atoms numbered as listed): C6–F8 1.35, 1.84, 3.92; N7–H14 1.02, 1.22, 1.84; F8–H14 2.37, 1.33, 0.93


CC(=O)N(C)/N=C(\C)S → CC(=O)N(C)NC(C)=S ([1,3] hydrogen shift)

19
reactant, positions in Å
C -1.9 1.6 -0.8
C -0.6 1.1 -0.1
O -0.0 1.7 0.7
N -0.1 -0.1 -0.6
C -0.5 -0.7 -1.8
N 1.2 -0.5 -0.3
C 1.5 -0.7 1.0
C 0.6 -0.7 2.1
S 3.2 -1.0 1.4
H -2.2 2.5 -0.2
H -2.6 0.8 -0.7
H -1.7 1.8 -1.8
H 0.1 -0.2 -2.7
H -1.5 -0.5 -2.0
H -0.3 -1.8 -1.8
H -0.5 -0.9 1.8
H 0.8 -1.5 2.8
H 0.6 0.3 2.6
H 3.6 -0.8 0.2

19
transition state, 115 kJ/mol above the reactant
C -1.7 1.7 -0.9
C -0.5 1.1 -0.1
O 0.0 1.7 0.8
N -0.0 -0.1 -0.5
C -0.3 -0.7 -1.8
N 1.2 -0.5 -0.1
C 1.5 -0.8 1.2
C 0.4 -0.8 2.3
S 3.2 -1.0 1.4
H -2.0 2.6 -0.4
H -2.5 0.9 -0.9
H -1.4 1.9 -1.9
H 0.4 -0.3 -2.6
H -1.3 -0.5 -2.1
H -0.2 -1.8 -1.8
H -0.5 -1.0 1.8
H 0.7 -1.6 3.0
H 0.4 0.1 2.8
H 2.6 -0.6 -0.2

19
product, -21 kJ/mol relative to the reactant
C -1.6 1.9 -0.7
C -0.2 1.3 -0.1
O 0.4 2.0 0.7
N 0.1 0.1 -0.5
C -0.4 -0.7 -1.6
N 1.4 -0.3 -0.1
C 1.6 -0.9 1.1
C 0.4 -1.3 1.9
S 3.1 -1.1 1.7
H -1.7 2.8 -0.2
H -2.4 1.2 -0.4
H -1.5 1.9 -1.8
H 0.1 -0.5 -2.5
H -1.5 -0.4 -1.8
H -0.4 -1.7 -1.3
H -0.3 -1.8 1.3
H 0.7 -1.8 2.7
H -0.1 -0.4 2.2
H 2.2 0.1 -0.5

Bond lengths, start to saddle to product (Å; atoms in order): S9–H19 1.34, 1.68, 2.69; N6–H19 2.46, 1.35, 1.01